Calculated reaction energies (gas phase, no zero-point energy; relative to separate molecules; closed-shell steps only; ±1 kcal/mol)

# C/C=N\CN=N.C=C(C)NN1C=NN1
→ C=CN(CN=N)C(C)(C)NN1C=NN1: ΔE -17.6 kcal/mol  (addition)